[1,3] hydrogen shift, calculated reaction energy and barrier (electronic energies, gas phase; closed-shell steps only)

(reaction energy, barrier; kcal/mol)
CO/C(CC(N)=O)=N/COC(F)(F)F | CO/C(CC(=N)O)=N/COC(F)(F)F | +13 ± 1 | 47 ± 1
CC/N=C(/CC(C)C)OC | CCN/C(=C\C(C)C)OC | +7 ± 1 | 65 ± 1
C/C=N/C(F)=C(\F)Br | C=CN/C(F)=C(\F)Br | +7 ± 1 | 72 ± 1
C/N=C(\CS(C)(=O)=O)OC | C/N=C(\C=S(C)(=O)O)OC | +38 ± 1 | 59 ± 1
CO/C(CCC(C)=O)=N/CC=O | CO/C(C/C=C(/C)O)=N/CC=O | +10 ± 1 | 76 ± 1
CCC/C(=N/CC)OC | CC/C=C(\NCC)OC | +8 ± 1 | 65 ± 1
NC(=[NH2+])C([O-])=S | N=C([NH3+])C([O-])=S | +23 ± 1 | 60 ± 1
N=C(C#CBr)NC=O | N/C(C#CBr)=N/C=O | +3 ± 1 | 44 ± 1
CC(O)=[SH+] | C=C([OH2+])S | +38 ± 1 | 76 ± 1
CC/C=C/COC(C)=O | C=C(O)OC/C=C/CC | +26 ± 1 | 74 ± 1
CO/C(CS(C)(=O)=O)=N/CNC(C)=O | CO/C(CS(C)(=O)=O)=N/C/N=C(\C)O | +16 ± 1 | 52 ± 1
NO/C=N/S | NOCN=S | +25 ± 2 | 72 ± 2
COC/N=C(\CS(C)=O)OC | COC[N-]/C(=C\[S+](C)O)OC | +24 ± 1 | 48 ± 1
C/C=N/SC | C=CNSC | +7 ± 1 | 66 ± 1
C/N=C(/C[N+](=O)[O-])OC | C/N=C(/C=[N+](\[O-])O)OC | +12 ± 1 | 64 ± 1